Calculated barriers (gas phase, electronic energies; relative to separate molecules; from a machine-learned potential)

C=[C:1]=C1SN[NH:2]1.COC([PH2:3])=[S:4]>>C=[CH:1]C1=[N:2]NS1.COC(=[PH:3])[SH:4]
broken N2–H5, P3–H6; formed C1–H6, H5–S4
barrier 9.8 ± 0.8 kcal/mol

C=C[C@@H](CN)[N:1](C)[C@H](C)[SH:2]>>C=CC(CN)[NH+:1](C)C(C)[S-:2]
broken S2–H3; formed N1–H3
barrier 30.0 ± 0.7 kcal/mol

C[C@H](S)N(C)[C@@H:2](C=[CH2:1])[CH2:3][NH2:4]>>CC(S)N(C)/[CH:2]=C\[CH3:1].[CH2:3]=[NH:4]
broken C2–C3, N4–H5; formed C1–H5
barrier 50.6 ± 0.7 kcal/mol

C[C@@H](N(C)[C@H](CN)[CH:2]=[CH2:1])[SH:3]>>C[C@H]1N(C)[C@H](CN)[C@@H:2]([CH3:1])[S:3]1
broken S3–H4; formed C1–H4, C2–S3
barrier 55.5 ± 0.7 kcal/mol

C[C@@H](N(C)[C@H](CN)[CH:2]=[CH2:1])[SH:3]>>C[C@H]1N(C)[C@H](CN)[C@H:2]([CH3:1])[S:3]1
broken S3–H4; formed C1–H4, C2–S3
barrier 58.6 ± 0.7 kcal/mol

C[C@@H](N(C)[C@H](CN)[CH:2]=[CH2:1])[SH:3]>>C[C@H]1N(C)[C@H](CN)[CH2:2][CH2:1][S:3]1
broken S3–H4; formed C1–S3, C2–H4
barrier 59.5 ± 2.1 kcal/mol

C=C[C@@H:1]([CH2:2]N)[N:3](C)[C@H](C)S>>C=C/[CH:1]=[CH:2]/N.CC(S)[NH:3]C
broken C1–N3, C2–H4; formed N3–H4
barrier 75.5 ± 0.8 kcal/mol

C[BH2-:2]/[O+]=[C:1](/Cl)CO>>C[BH:2]O[CH:1](Cl)CO
broken B2–H3; formed C1–H3
barrier 13.8 ± 0.5 kcal/mol

OC/[C:1](Cl)=[O+]\[BH2-:3][CH3:2]>>OC[C:1](Cl)(O[BH2:3])[CH3:2]
broken C2–B3; formed C1–C2
barrier 58.4 ± 0.5 kcal/mol

C[BH2-]/[O+:2]=[C:1](/Cl)C[OH:3]>>C[BH2-][OH+:2][C:1]1(Cl)C[O:3]1
broken O3–H4; formed C1–O3, O2–H4
barrier 63.1 ± 0.5 kcal/mol